Computed reactions, easiest found (electronic energies, gas phase; products apart; closed-shell steps only; ±0.7 kcal/mol)

From CC(C)C(C)(O)/C(Cl)=C\N
1. CC(C)[C@](C)(O)[C@@H](Cl)C=N; barrier 60.2 kcal/mol; reaction energy -2.3 kcal/mol
2. C.CC(C)C(=O)/C(Cl)=C\N; barrier 78.7 kcal/mol; reaction energy -1.2 kcal/mol  (loss of methane)
From C=CCCC([SiH3])OC(C)=O
1. C=CC/C=C/[SiH3].CC(=O)O; barrier 50.0 kcal/mol; reaction energy 10.1 kcal/mol  (loss of acetic acid)
2. C[C@]1(O)CC=CC[C@H]([SiH3])O1; barrier 54.5 kcal/mol; reaction energy 5.8 kcal/mol
3. C=CCCC=[SiH2].CC(=O)O; barrier 65.0 kcal/mol; reaction energy 30.5 kcal/mol  (loss of acetic acid)
4. C=CCCC1O[SiH2]1.CC=O; barrier 66.5 kcal/mol; reaction energy 27.1 kcal/mol  (loss of acetaldehyde)
5. C=CCCC([SiH3])OC(=C)O; barrier 74.9 kcal/mol; reaction energy 27.7 kcal/mol  ([1,3] hydrogen shift)
6. C=C=O.C=CCCC(O)[SiH3]; barrier 78.2 kcal/mol; reaction energy 40.4 kcal/mol  (loss of ketene)
7. C=CCCC(=O)[SiH3].C[C]O; barrier 89.9 kcal/mol; reaction energy 81.1 kcal/mol
From CC(=O)OC(CC=O)c1ccc(F)cc1
1. CC(=O)OC1C=C(F)C=C/C1=C\CC=O; barrier 54.6 kcal/mol; reaction energy 30.5 kcal/mol  ([3,3] sigmatropic shift)